Easiest calculated reactions found for ClCc1ccccc1, by partner (electronic energies, gas phase; relative to the pair in contact; products in contact; ±0.7 kcal/mol)

| partner | products | barrier (kcal/mol) | reaction energy (kcal/mol) |
|---|---|---|---|
| hydroperoxide ion | Cl[CH-]c1ccccc1.OO | 6.4 | 2.2 |
| tert-butyl cation | CC(C)(C)C1C=C[CH+]C(CCl)=C1 | 1.7 | -2.8 |
| cyanide | N#CCc1ccccc1.[Cl-] | 13.2 | -38.0 |
| methoxide | COC1C=C[CH-]C(CCl)=C1 | 14.9 | 11.1 |
| cyanomethanide | CC#N.Cl[CH-]c1ccccc1 | 13.3 | -0.8 |